Calculated reactions, lowest barriers found (gas phase, no zero-point energy; reactants and products apart; from a machine-learned potential)

# O=C1CN2CC12O

| product | barrier (kcal/mol) | reaction energy (kcal/mol) |
|---|---|---|
| C=[N+]1CC([O-])=C1O | 50 ± 2 | 6 ± 1 |
| O=C1CNCC1=O | 52 ± 1 | -28 ± 1 |
| OC1=CN2CC12O | 84 ± 1 | 26 ± 1 |

* * *

# C#CC(C)Cl.N/N=C\C(N)=O

| product | barrier (kcal/mol) | reaction energy (kcal/mol) |
|---|---|---|
| C[C@H](Cl)/C=C/[C@H](N=N)C(N)=O | 24 ± 1 | -34 ± 1 |
| C=C([C@H](N=N)C(N)=O)[C@H](C)Cl | 25 ± 1 | -34 ± 1 |
| CC(Cl)/C=C/OC(=N)/C=N\N | 35 ± 1 | -21 ± 1 |

* * *

# COC(=O)C1(O)N=NCO1

| product | barrier (kcal/mol) | reaction energy (kcal/mol) |
|---|---|---|
| COC(=O)C(=O)/N=N\CO | 50 ± 1 | 18 ± 1 |
| CO[C@]1(O)N2N=CO[C@]21O | 56 ± 1 | 35 ± 1 |
| COC(=O)C1(O)[N-][NH+]=CO1 | 61 ± 1 | 20 ± 1 |
| C=NN(C(=O)O)C(=O)OC | 61 ± 1 | -11 ± 1 |
| COC(=O)c1nnco1.O | 65 ± 1 | -5 ± 1 |

* * *

# C=C1CC1=C=O.CC1(C)CP1F

| product | barrier (kcal/mol) | reaction energy (kcal/mol) |
|---|---|---|
| CC1=C(C(=O)C2P(F)C2(C)C)C1 | 53 ± 1 | -28 ± 1 |